Computed reactions and their energies (electronic energies, gas phase; reactants and products apart; closed-shell steps only; from a machine-learned potential, ±0.8 kcal/mol)

# CC(=O)C(C)C(C)=S
→ C=C1S[C@](C)(O)[C@@H]1C: ΔE 9.8 kcal/mol
→ CC(=O)/C(C)=C(/C)S: ΔE 0.6 kcal/mol  ([1,3] hydrogen shift)
→ C/C=C(\C)S.C=C=O: ΔE 31.7 kcal/mol  (loss of ketene)
→ CC1=C(C)C(C)(O)S1: ΔE 8.8 kcal/mol
→ C=C1O[C@](C)(S)[C@H]1C: ΔE 20.7 kcal/mol
→ CC(=S)/C(C)=C(/C)O: ΔE -1.1 kcal/mol  ([1,3] hydrogen shift)
→ C=C(S)C(C)C(C)=O: ΔE 5.0 kcal/mol  ([1,3] hydrogen shift)
# C=C1CC[Si@H](S)C[C@@]1(N)CC
→ C=C(CC)[C@]1(CC)C[Si@@H]([S-])[NH2+]1: ΔE 5.7 kcal/mol
→ C=C(CC)C(N)(CC)C[SiH]=S: ΔE 20.0 kcal/mol
→ C=C.CC1=C(N)C[SiH](S)CC1: ΔE 22.9 kcal/mol  (loss of ethylene)
→ CC[C@]12C[Si@@H](S)CC[C@@]1(C)N2: ΔE 9.6 kcal/mol
→ C=C(CC[SiH](C)S)C(=N)CC: ΔE 8.7 kcal/mol
→ C=CCC[SiH](S)CC(=N)CC: ΔE 12.8 kcal/mol
→ C=C1CC[SiH](S)CC1=N.CC: ΔE 15.4 kcal/mol  (loss of ethane)
# N=C(S)/C=C\N.OC1CNP1
→ N=C(S)C[C@H](N)O[C@@H]1CNP1: ΔE -7.4 kcal/mol  (addition)
→ N=C(S)[C@H](CN)O[C@@H]1CNP1: ΔE -3.2 kcal/mol  (addition)